Calculated relative energies of isomers, kcal/mol (gas phase, no zero-point energy; best shapes found; machine-learned potential, ±0.7 kcal/mol)

C/N=C1/C=C(N)C(C)(Cl)O1  0.0
C=CC(N)(Cl)CC(=O)N=C  16.2
C=NC1=C[C@](N)(Cl)[C@H](C)O1  16.6
C=CC(N)(Cl)/C=C(\O)N=C  28.2